Computed reactions, easiest found (electronic energies, gas phase; relative to separate molecules; products in contact)

reaction, reaction energy, barrier (kcal/mol)
C#CC(=N)C=O.N#CC=S >> N#CC1NC(C=O)=C=CS1  -23.4 ± 0.7  14.0 ± 0.7
C#CC(=N)C=O.N#CC=S >> O=CC1=C=CN=C(C=S)N1  -23.6 ± 0.7  27.9 ± 0.7
C#CC(=N)C=O.N#CC=S >> C#C/C(N)=C\[O-].N#CC#[S+]  29.4 ± 2.1  31.6 ± 0.7
C#CC(=N)C=O.N#CC=S >> C#CC(=N)C1N=C=CSO1  26.1 ± 0.7  34.2 ± 0.7
C#CC(=N)C=O.N#CC=S >> C#CC1(C=O)NN=C=CS1  31.8 ± 0.7  42.1 ± 0.7